Computed activation energies (gas phase, electronic energies; relative to separate molecules; closed-shell steps only; from a machine-learned potential)

C/N=C1/CC(SC)O1
  C=CSC.CN=C=O   Ea = 160 ± 2 kJ/mol
  C=C=NC.CSC=O   Ea = 192 ± 2 kJ/mol

NNCC=S.N[SiH](O)CCl
  NNCCS[Si](N)(O)CCl   Ea = 74 ± 3 kJ/mol
  CCl.NN(CC=S)[SiH](N)O   Ea = 152 ± 3 kJ/mol

C/C=N/C(C)PCl
  CCN1C(C)P1Cl   Ea = 244 ± 9 kJ/mol
  C/C=N/C(C)=P.Cl   Ea = 260 ± 2 kJ/mol
  C=CPCl.CC=N   Ea = 290 ± 2 kJ/mol
  C=CNC(C)PCl   Ea = 295 ± 2 kJ/mol

C=C=C(F)NC=C
  C=C1CC=[NH+][C-]1F   Ea = 113 ± 2 kJ/mol
  N=CCCC#CF   Ea = 177 ± 2 kJ/mol
  C=C/N=C(\F)C=C   Ea = 196 ± 2 kJ/mol
  C=C=C=NC=C.F   Ea = 213 ± 2 kJ/mol
  C=C=C(F)/N=C/C   Ea = 270 ± 2 kJ/mol
  C=C1CCN=C1F   Ea = 293 ± 2 kJ/mol
  C=C1CC=NC1F   Ea = 309 ± 2 kJ/mol

CC(F)ON.CC[C-]1[S+]2OC12C
  CC[C@H]1SO[C@]1(C)NO[C@H](C)F   Ea = 237 ± 4 kJ/mol
  CC[C@H]1SO[C@]1(C)[C@@](C)(F)ON   Ea = 409 ± 4 kJ/mol

FC1=CP1.N#CC1=C[SiH2]1
  N#C[C@H]1[SiH2][C@@H]1[C@@]1(F)C=P1   Ea = 65 ± 3 kJ/mol
  N#C[C@]1([C@@]2(F)C=P2)C[SiH2]1   Ea = 71 ± 3 kJ/mol
  N#CC12[SiH2]C1C1C(F)=[PH]12   Ea = 88 ± 3 kJ/mol
  N#CC1(P2C=C2F)C[SiH2]1   Ea = 98 ± 3 kJ/mol
  N=C(C1=C[SiH2]1)C1(F)C=P1   Ea = 114 ± 3 kJ/mol